Lowest calculated barriers found (gas phase, electronic energies; products apart; closed-shell steps only)

{"reactant": "O=C1C=CCC(CCl)C1", "reactions_kcal_mol": [{"product": "C=C1CC=CC(=O)C1.Cl", "barrier": 62.3, "reaction_energy": 17.6, "error": 0.6, "type": "loss of hydrogen chloride"}, {"product": "O=C1C[C@@]2(CCl)CC[C@@H]12", "barrier": 80.0, "reaction_energy": 30.4, "error": 2.1}, {"product": "OC1=CC=CC(CCl)C1", "barrier": 85.3, "reaction_energy": 9.8, "error": 0.6, "type": "[1,5] hydrogen shift"}, {"product": "C=CCC(C=C=O)CCl", "barrier": 87.7, "reaction_energy": 30.6, "error": 0.6}, {"product": "O=C1[C@@H]2[C@H](CCl)CC[C@H]12", "barrier": 92.9, "reaction_energy": 29.6, "error": 2.1}]}

{"reactant": "COc1ccc(C2CC=CC(=O)C2)cc1", "reactions_kcal_mol": [{"product": "COc1ccc(C(C)/C=C\\C=C=O)cc1", "barrier": 106.0, "reaction_energy": 26.4, "error": 0.6}]}

{"reactant": "CP(C)C1CC=CC(=O)C1", "reactions_kcal_mol": [{"product": "CP(C)C1C=C(O)C=CC1", "barrier": 69.2, "reaction_energy": 11.9, "error": 0.7, "type": "[1,3] hydrogen shift"}, {"product": "CP(C)C1CC=C=C(O)C1", "barrier": 72.7, "reaction_energy": 50.5, "error": 0.7, "type": "[1,3] hydrogen shift"}, {"product": "C=CC=C=O.C=CP(C)C", "barrier": 73.5, "reaction_energy": 51.1, "error": 0.7, "type": "retro-[4+2] cycloaddition"}, {"product": "C=C(CCC=C=O)P(C)C", "barrier": 78.3, "reaction_energy": 28.9, "error": 2.1}, {"product": "CP1C[C@@H]2CC(=O)C[C@H]1C2", "barrier": 85.4, "reaction_energy": -11.7, "error": 0.7}, {"product": "CC(/C=C\\C=C=O)P(C)C", "barrier": 105.3, "reaction_energy": 24.1, "error": 0.7}]}

{"reactant": "COC(=O)C1CC=CC(=O)C1", "reactions_kcal_mol": [{"product": "CO[C@@]1(O)[C@@H]2C=C[C@H]1C(=O)C2", "barrier": 58.5, "reaction_energy": 26.2, "error": 0.5}, {"product": "CO/C(O)=C1/CC=CC(=O)C1", "barrier": 77.1, "reaction_energy": 27.4, "error": 0.5, "type": "[1,3] hydrogen shift"}, {"product": "COC(=O)C1C=CC=C(O)C1", "barrier": 86.3, "reaction_energy": 11.3, "error": 0.5, "type": "[1,5] hydrogen shift"}, {"product": "CO[C@@H]1O[C@H]2C=C[C@@H]1CC2=O", "barrier": 91.9, "reaction_energy": 27.6, "error": 0.5}]}

{"reactant": "CC#CC1CC=CC(=O)C1", "reactions_kcal_mol": [{"product": "C=CC1C(=O)CC=C=C1C", "barrier": 60.6, "reaction_energy": 31.9, "error": 0.6, "type": "[3,3] sigmatropic shift"}, {"product": "C/C=C1/[C@H]2C=CC(=O)C[C@@H]12", "barrier": 77.1, "reaction_energy": 6.3, "error": 2.0}, {"product": "CC#CC1C=CC=C(O)C1", "barrier": 86.4, "reaction_energy": 11.4, "error": 0.4, "type": "[1,5] hydrogen shift"}, {"product": "CC1=C[C@@H]2C=C[C@H]1C(=O)C2", "barrier": 89.7, "reaction_energy": -21.1, "error": 0.4}, {"product": "CC#C[C@@H]1CC[C@H]2C(=O)[C@@H]12", "barrier": 92.3, "reaction_energy": 29.8, "error": 2.1}, {"product": "CC#CC1C=CCC(=O)C1", "barrier": 96.3, "reaction_energy": 4.3, "error": 2.0}, {"product": "CC#CC(C)/C=C\\C=C=O", "barrier": 106.3, "reaction_energy": 26.3, "error": 0.4}]}

{"reactant": "N#Cc1ccc(C2CC=CC(=O)C2)cc1", "reactions_kcal_mol": [{"product": "N#Cc1ccccc1.O=C1C=CC=CC1", "barrier": 76.0, "reaction_energy": 21.3, "error": 2.3}]}

{"reactant": "COC1CC=CC(=O)C1", "reactions_kcal_mol": [{"product": "COC1C=C(O)C=CC1", "barrier": 67.9, "reaction_energy": 12.0, "error": 0.4, "type": "[1,3] hydrogen shift"}, {"product": "C=CC=C=O.C=COC", "barrier": 71.1, "reaction_energy": 48.2, "error": 0.4, "type": "retro-[4+2] cycloaddition"}, {"product": "C=C(CCC=C=O)OC", "barrier": 76.6, "reaction_energy": 23.5, "error": 0.4}, {"product": "O[C@@]12C=CC[C@@H](C1)OC2", "barrier": 83.1, "reaction_energy": 0.0, "error": 2.1}, {"product": "COC1C=CC=C(O)C1", "barrier": 90.1, "reaction_energy": 12.1, "error": 0.4, "type": "[1,5] hydrogen shift"}, {"product": "C=CCC(C=C=O)OC", "barrier": 90.2, "reaction_energy": 28.7, "error": 0.4}, {"product": "C=CC(C)C(=O)CC=O", "barrier": 92.9, "reaction_energy": 5.7, "error": 0.6}]}

{"reactant": "O=C(O)CC1CC=CC(=O)C1", "reactions_kcal_mol": [{"product": "O=C1C[C@@H]2CC[C@H](O1)C(=O)C2", "barrier": 58.6, "reaction_energy": 7.6, "error": 0.5}, {"product": "O=C(O)[C@@H]1[C@@H]2CC[C@H]1C(=O)C2", "barrier": 66.3, "reaction_energy": -4.2, "error": 2.0}, {"product": "O[C@@]12C[C@@H]3CC(=C[C@@H](C3)O1)O2", "barrier": 74.5, "reaction_energy": 60.2, "error": 0.5}, {"product": "CC1CC=CC(=O)C1.O=C=O", "barrier": 78.6, "reaction_energy": -5.0, "error": 0.4, "type": "loss of carbon dioxide"}]}

{"reactant": "O=C1C=CCCC1", "reactions_kcal_mol": [{"product": "OC1=CCCC=C1", "barrier": 70.1, "reaction_energy": 12.5, "error": 0.3, "type": "[1,3] hydrogen shift"}, {"product": "OC1=C=CCCC1", "barrier": 72.6, "reaction_energy": 51.1, "error": 0.3, "type": "[1,3] hydrogen shift"}, {"product": "C=CCCC=C=O", "barrier": 82.9, "reaction_energy": 30.1, "error": 2.0}, {"product": "OC1=CC=CCC1", "barrier": 86.2, "reaction_energy": 10.7, "error": 0.3, "type": "[1,5] hydrogen shift"}, {"product": "C=CC/C=C\\C=O", "barrier": 89.5, "reaction_energy": 29.6, "error": 0.3}, {"product": "C1=C2CCCC1O2", "barrier": 91.0, "reaction_energy": 71.9, "error": 0.3, "type": "ring closure (ring of 4)"}, {"product": "C=C/C=C\\C(=C)O", "barrier": 92.4, "reaction_energy": 29.8, "error": 0.3}, {"product": "C=CCC(=O)C=C", "barrier": 98.5, "reaction_energy": 25.4, "error": 0.3}]}